Calculated barriers (gas phase, electronic energies; relative to separate molecules; machine-learned potential)

Start: N[C@H]1C[C@H]1Br.SN=C1CCC1
1. SNC1(N[C@H]2C[C@H]2Br)CCC1; barrier 177 ± 3 kJ/mol  (addition)
2. CCC/C(=N/S)N[C@H]1C[C@H]1Br; barrier 270 ± 3 kJ/mol

---

Start: S=C=C=N[C@H]1CC[C@H]2C[C@H]21
1. C1=C[C@@H]2C[C@@H]2C1.N#CC=S; barrier 140 ± 9 kJ/mol
2. [S-]C=C=[N+]=C1CC[C@H]2C[C@@H]12; barrier 185 ± 9 kJ/mol  ([1,4] hydrogen shift)
3. N#C[C@H]1CC[C@H]2C[C@H]21.[C-]#[S+]; barrier 229 ± 9 kJ/mol
4. S=CC1=N[C@H]2CC[C@H]3[C@@H]1[C@H]32; barrier 263 ± 9 kJ/mol

---

Start: CN1CC=CC(N=S)O1
1. CN1C=C[C@H]2[C@@H](O1)N2S; barrier 118 ± 9 kJ/mol
2. C[NH+]1CC=C/C(=N/[S-])O1; barrier 180 ± 9 kJ/mol  (hydrogen shift)
3. CN1CC=C/C(=N\S)O1; barrier 212 ± 9 kJ/mol  ([1,3] hydrogen shift)
4. C=NC/C=C\C(O)N=S; barrier 240 ± 9 kJ/mol
5. CN1C[C@H]1[C@H]1O[C@@H]1N=S; barrier 268 ± 9 kJ/mol
6. C=CCC(N=S)ON=C; barrier 270 ± 9 kJ/mol